Calculated relative energies of isomers, kcal/mol (gas phase, no zero-point energy; best shapes found; ±0.7 kcal/mol)

isomer,energy
CCC1=C(F)C(S)NCN1,0.0
CCC(NC=N)/C(F)=C\S,1.1
C=N[C@@H](S)[C@H](F)C(=N)CC,8.2
CCC1=C(F)C([S-])[NH2+]CN1,22.1
CCC1=[NH+]CN[C@@H]([S-])[C@@H]1F,35.0